Lowest calculated barriers found (electronic energies, gas phase; machine-learned potential, ±0.6 kcal/mol)

# N/C(Cl)=C1\O[C@@H](O)[C@H]1F
→ N[C@@H](Cl)C(=O)[C@H](F)C=O: activation energy 45.7 kcal/mol, ΔE = -18.6 kcal/mol
→ N/C(Cl)=C(\O)C(F)C=O: activation energy 46.1 kcal/mol, ΔE = -10.6 kcal/mol